Calculated reactions (gas phase, electronic energies; closed-shell steps only; machine-learned potential)

Reactions of C[Si](C)(C)C(O)/C=C/C(=O)CN

| product | barrier (kcal/mol) |
|---|---|
| C[Si](C)(C)[C@@H](O)C[C@@H]1NCC1=O | 79.0 ± 0.8 |
| [CH2-][NH2+]C(=O)/C=C/C(O)[Si](C)(C)C | 86.4 ± 2.2 |

* * *

Reactions of CPSCC(OF)C(C)C

| product | barrier (kcal/mol) |
|---|---|
| CC(C)C1CS[PH](C)(F)O1 | 16.6 ± 0.7 |
| CPSCC(=O)C(C)C.F | 37.9 ± 0.9 |
| CPSCC1OC1(C)C.F | 42.8 ± 0.7 |
| CPS[C@@H]1O[C@H]1C(C)C.F | 44.2 ± 0.8 |

* * *

Reactions of C[C@@]1([SiH3])[C@@H](F)CO[C@@H]1O

| product | barrier (kcal/mol) |
|---|---|
| C[C@]([SiH3])(C=O)[C@@H](F)CO | 43.5 ± 0.6 |
| C/C(=C\O)C(F)CO[SiH3] | 48.3 ± 0.6 |
| C[C@@]1([SiH3])C=CO[C@@H]1O.F | 60.1 ± 0.6 |
| C[C@@H]([SiH3])[C@@H](F)COC=O | 79.6 ± 0.6 |